Calculated reaction energies (gas phase, electronic energies; relative to separate molecules; closed-shell steps only; ±0.03 eV)

reactant: CN(C)[CH:4]=[CH2:3].ClCC[c:1]1cc[cH:2]cc1
product: CN(C)[C@@H:4]1[C@H:2]2C=C[C@:1](CCCl)(C=C2)[CH2:3]1
bonds: formed C1–C3, C2–C4
reaction energy: 0.44 eV

reactant: CC(Cl)[Si](C)(C)[CH3:1].[CH2:2]=[PH:3]
product: CC(Cl)[Si](C)(C)[CH2:1][CH2:2][PH2:3]
bonds: broken C1–H4; formed C1–C2, H4–P3
reaction energy: -0.94 eV

reactant: C[CH:1](Cl)[Si:2](C)(C)C.[CH2:3]=[PH:4]
product: C[CH:1](Cl)[PH:4][CH2:3][Si:2](C)(C)C
bonds: broken C1–Si2; formed C1–P4, Si2–C3
reaction energy: -1.34 eV